Calculated reactions, lowest barriers found (electronic energies, gas phase; reactants and products apart)

From O=CC1=CC1.S
→ O/C=C1/CC1S: barrier 21 ± 1 kcal/mol   energy change -27 ± 1 kcal/mol
→ OC(S)C1=CC1: barrier 35 ± 1 kcal/mol   energy change -11 ± 1 kcal/mol


From NC(=O)C1=CC1.S
→ N/C(O)=C1\CC1S: barrier 22 ± 1 kcal/mol   energy change -14 ± 1 kcal/mol
→ NC(=O)C1(S)CC1: barrier 37 ± 2 kcal/mol   energy change -51 ± 1 kcal/mol
→ NC(=O)[C@H]1C[C@@H]1S: barrier 42 ± 1 kcal/mol   energy change -49 ± 1 kcal/mol


From CC(C)C1=CC1.S
→ CC(C)C1(S)CC1: barrier 36 ± 1 kcal/mol   energy change -46 ± 1 kcal/mol
→ CC(C)[C@H]1C[C@@H]1S: barrier 41 ± 1 kcal/mol   energy change -45 ± 1 kcal/mol
→ C=C(CS)C(C)C: barrier 44 ± 1 kcal/mol   energy change -51 ± 1 kcal/mol


From C1=CC1.S
→ SC1CC1: barrier 40 ± 1 kcal/mol   energy change -48 ± 1 kcal/mol


From CC#CC1=CC1.S
→ CC=C=C1CC1S: barrier 40 ± 1 kcal/mol   energy change -32 ± 1 kcal/mol
→ CC#C[C@H]1C[C@@H]1S: barrier 44 ± 2 kcal/mol   energy change -44 ± 1 kcal/mol
→ C=CC#CC(C)S: barrier 52 ± 2 kcal/mol   energy change -48 ± 1 kcal/mol
→ C/C(S)=C\C1=CC1: barrier 54 ± 1 kcal/mol   energy change -34 ± 1 kcal/mol


From CC(=O)OC1=CC1.S
→ CC(O)(S)OC1=CC1: barrier 41 ± 1 kcal/mol   energy change +2 ± 1 kcal/mol
→ CC(=O)S.OC1=CC1: barrier 42 ± 1 kcal/mol   energy change +4 ± 1 kcal/mol


From NCC1=CC1.S
→ NCC1(S)CC1: barrier 37 ± 1 kcal/mol   energy change -47 ± 1 kcal/mol


From OCC1=CC1.S
→ OCC1(S)CC1: barrier 36 ± 1 kcal/mol   energy change -48 ± 1 kcal/mol
→ OC[C@H]1C[C@@H]1S: barrier 42 ± 1 kcal/mol   energy change -46 ± 1 kcal/mol


From CC(=O)C1=CC1.S
→ CC(O)(S)C1=CC1: barrier 34 ± 1 kcal/mol   energy change -8 ± 1 kcal/mol
→ C.O=C(S)C1=CC1: barrier 70 ± 1 kcal/mol   energy change -3 ± 1 kcal/mol


From CSC1=CC1.S
→ CSC1(S)CC1: barrier 31 ± 1 kcal/mol   energy change -44 ± 1 kcal/mol
→ CS.SC1=CC1: barrier 58 ± 1 kcal/mol   energy change +4 ± 1 kcal/mol


From C1=C(c2ccncc2)C1.S
→ SC1C=C(C2=CC2)C=CN1: barrier 27 ± 1 kcal/mol   energy change +9 ± 1 kcal/mol
→ SC1C/C1=C1/C=CN=CC1: barrier 51 ± 1 kcal/mol   energy change -4 ± 1 kcal/mol
→ SC1CC(C2=CC2)=CC=N1: barrier 57 ± 1 kcal/mol   energy change +9 ± 1 kcal/mol
→ S[C@H]1C=NC=C[C@@H]1C1=CC1: barrier 68 ± 1 kcal/mol   energy change +18 ± 1 kcal/mol
→ SN1C=CC(C2=CC2)C=C1: barrier 72 ± 1 kcal/mol   energy change +26 ± 1 kcal/mol


From BO.CC(=O)OC1=CC1
→ CC(OBO)OC1=CC1: barrier 19 ± 1 kcal/mol   energy change -41 ± 1 kcal/mol
→ CC=O.OBOC1=CC1: barrier 26 ± 1 kcal/mol   energy change -27 ± 1 kcal/mol
→ BO[C@H]1C[C@@H]1OC(C)=O: barrier 53 ± 1 kcal/mol   energy change -40 ± 1 kcal/mol